Easiest reactions found, calculated (electronic energies, gas phase; products apart; closed-shell steps only)

Start: C=C1ONSC(Cl)O1
* C=C([O-])OC(Cl)[S+]=N, reaction energy -4 ± 9 kJ/mol; activation energy 84 ± 9 kJ/mol  (ring opening)
* C=C=O.N=O.S=CCl, reaction energy 157 ± 2 kJ/mol; activation energy 242 ± 3 kJ/mol
Start: CCCO/C(C)=C/NC
* CCCOC(C)/C=N/C, reaction energy -20 ± 3 kJ/mol; activation energy 279 ± 3 kJ/mol  ([1,3] hydrogen shift)
* C=CC.CN/C=C(\C)O, reaction energy 64 ± 3 kJ/mol; activation energy 295 ± 3 kJ/mol  (loss of propene)
* CC#CNC.CCCO, reaction energy 136 ± 3 kJ/mol; activation energy 313 ± 3 kJ/mol
Start: C=C(OC)OCNC
* C=NC.COC(C)=O, reaction energy -52 ± 2 kJ/mol; activation energy 111 ± 2 kJ/mol
* CNCCC(=O)OC, reaction energy -126 ± 2 kJ/mol; activation energy 170 ± 2 kJ/mol  ([1,3] shift of a group)
* CCC(=O)OCNC, reaction energy -146 ± 2 kJ/mol; activation energy 301 ± 2 kJ/mol  ([1,3] shift of a group)
* C=C=O.CNCOC, reaction energy 57 ± 2 kJ/mol; activation energy 326 ± 2 kJ/mol  (loss of ketene)
* C=N.CCC(=O)OC, reaction energy -67 ± 2 kJ/mol; activation energy 367 ± 2 kJ/mol
* C#COC.CNCO, reaction energy 198 ± 2 kJ/mol; activation energy 368 ± 2 kJ/mol
* C#COCNC.CO, reaction energy 192 ± 2 kJ/mol; activation energy 380 ± 2 kJ/mol  (loss of methanol)
Start: CC1=C(Br)C(O)C1
* C=C(C)/C(Br)=C/O, reaction energy -43 ± 2 kJ/mol; activation energy 125 ± 2 kJ/mol  (ring opening)
* C=C(C)/C(Br)=C\O, reaction energy -24 ± 2 kJ/mol; activation energy 177 ± 2 kJ/mol  (ring opening)
* C/C(=C\Br)CC=O, reaction energy -48 ± 2 kJ/mol; activation energy 306 ± 2 kJ/mol
* CC1(O)CC=C1Br, reaction energy 4 ± 2 kJ/mol; activation energy 309 ± 2 kJ/mol  ([1,3] shift of a group)
* CC(C)=C(Br)C=O, reaction energy -59 ± 2 kJ/mol; activation energy 328 ± 2 kJ/mol
* C=C1CC=C1Br.O, reaction energy 74 ± 2 kJ/mol; activation energy 330 ± 2 kJ/mol  (loss of water)
* C[C@@H]1C[C@H]2O[C@@]12Br, reaction energy 66 ± 2 kJ/mol; activation energy 332 ± 2 kJ/mol
Start: [BH3-][S+]1CC1C(=C)C
* BS.C=CC(=C)C, reaction energy 37 ± 2 kJ/mol; activation energy 134 ± 2 kJ/mol
* BSCCC(=C)C, reaction energy -128 ± 2 kJ/mol; activation energy 171 ± 9 kJ/mol
* [BH3-][S+]1CC=C(C)C1, reaction energy -81 ± 2 kJ/mol; activation energy 191 ± 9 kJ/mol  ([1,3] shift of a group)
Start: CC1=C(C=O)C(O)C1
* C=C(C)/C(C=O)=C/O, reaction energy -66 ± 1 kJ/mol; activation energy 115 ± 1 kJ/mol  (ring opening)
* C=C(C)/C(C=O)=C\O, reaction energy -40 ± 1 kJ/mol; activation energy 172 ± 1 kJ/mol  (ring opening)
* CC(=C=CO)CC=O, reaction energy 47 ± 1 kJ/mol; activation energy 174 ± 1 kJ/mol
* C/C(=C\C=O)CC=O, reaction energy -51 ± 1 kJ/mol; activation energy 320 ± 1 kJ/mol
* CC(C)=C(C=O)C=O, reaction energy -59 ± 1 kJ/mol; activation energy 332 ± 1 kJ/mol
* CC1=CC(O)/C1=C/O, reaction energy 49 ± 1 kJ/mol; activation energy 345 ± 1 kJ/mol  ([1,5] hydrogen shift)
Start: COC(C)C(=S)Br
* C/C=C(/S)Br.C=O, reaction energy 69 ± 2 kJ/mol; activation energy 189 ± 2 kJ/mol  (loss of formaldehyde)
* Br.COC(C)=C=S, reaction energy 111 ± 2 kJ/mol; activation energy 203 ± 2 kJ/mol  (loss of hydrogen bromide)
* CO/C(C)=C(/S)Br, reaction energy 20 ± 2 kJ/mol; activation energy 265 ± 2 kJ/mol  ([1,3] hydrogen shift)
* COC(=S)C(C)Br, reaction energy -58 ± 2 kJ/mol; activation energy 272 ± 2 kJ/mol
* Br.CC1OCC1=S, reaction energy 81 ± 2 kJ/mol; activation energy 290 ± 2 kJ/mol  (loss of hydrogen bromide)
* C=CC(=S)Br.CO, reaction energy 69 ± 2 kJ/mol; activation energy 306 ± 2 kJ/mol  (loss of methanol)
* C.CC(=O)C(=S)Br, reaction energy -3 ± 2 kJ/mol; activation energy 381 ± 9 kJ/mol  (loss of methane)
Start: C=C1CN[C@@]2(Cl)C[C@@]12F
* C=C1CNC(CCl)=C1F, reaction energy -73 ± 3 kJ/mol; activation energy 153 ± 9 kJ/mol
* CC1=C(F)CC(Cl)=NC1, reaction energy -129 ± 3 kJ/mol; activation energy 219 ± 3 kJ/mol
* N=C(Cl)CC(F)=C1CC1, reaction energy 25 ± 3 kJ/mol; activation energy 251 ± 3 kJ/mol
* C=C1CN=C(Cl)C1(C)F, reaction energy -100 ± 3 kJ/mol; activation energy 362 ± 3 kJ/mol
* C[C@@]12CN1[C@@]1(Cl)C[C@@]21F, reaction energy 105 ± 3 kJ/mol; activation energy 382 ± 3 kJ/mol